[1,4] hydrogen shift: 6 computed examples (electronic energies, gas phase; closed-shell steps only; machine-learned potential)

(barrier, reaction energy; kcal/mol)
C=NC(=C)C(=C=O)N(C)N>>C=NC(=C)/C(=C\[O-])[N+](C)=N  37 ± 1  -1 ± 1
Cc1oc(N)cc1N=S>>C=C1OC(N)=C/C1=[NH+]\[S-]  43 ± 2  -4 ± 2
CPO/C=C/N(C)C>>C/P=[O+]/[CH-]CN(C)C  44 ± 1  32 ± 1
CC1=C([O-])N[N+]1=O>>C=C1C(=O)NN1O  50 ± 1  4 ± 1
CC1=CNC(=O)C1=C=O>>C=C1C=[NH+]C(=O)/C1=C\[O-]  63 ± 2  27 ± 1
COCN(C#[NH+])CC(=O)O>>C=[O+]C[NH+]([C-]=N)CC(=O)O  78 ± 2  74 ± 2